Calculated barriers (gas phase, electronic energies; relative to separate molecules; closed-shell steps only; machine-learned potential)

CP(C)COCO[CH2:1][CH2:2][F:3]>>CP(C)COCO[CH:1]=[CH2:2].[FH:3]
broken C1-H4, C2-F3; formed F3-H4
barrier 68.0 ± 0.7 kcal/mol

CP(C)CO[CH2:3][O:2][CH2:1]CF>>CP(C)CO[CH3:3].FC[CH:1]=[O:2]
broken C1-H4, O2-C3; formed C3-H4
barrier 76.9 ± 0.7 kcal/mol

CP(C)COC[O:2][CH2:1][CH2:3]F>>CP(C)COC[OH:2].F[CH:3]=[CH2:1]
broken C1-O2, C3-H4; formed O2-H4
barrier 79.5 ± 0.7 kcal/mol

COCOC[SH:1].c1c[cH:3]o[cH:2]1>>COCOC[S:1][CH:3]1C=C[CH2:2]O1
broken S1-H4; formed S1-C3, H4-C2
barrier 38.7 ± 0.8 kcal/mol

COCOC[SH:1].c1c[cH:2][cH:3]o1>>COCOC[S:1][CH:2]1C=CO[CH2:3]1
broken S1-H4; formed S1-C2, H4-C3
barrier 51.8 ± 2.1 kcal/mol

COCOC[SH:1].c1c[cH:2][cH:3]o1>>COCOC[S:1][CH:3]1OC=C[CH2:2]1
broken S1-H4; formed S1-C3, H4-C2
barrier 55.7 ± 0.8 kcal/mol

SCOCO[CH3:1].c1c[cH:3]o[cH:2]1>>SCOCO[CH2:1][CH:2]1C=C[CH2:3]O1
broken C1-H4; formed C1-C2, H4-C3
barrier 74.7 ± 0.8 kcal/mol

CN(CCF)[CH2:3][O:2][CH3:1]>>CN(CCF)[CH3:3].[CH2:1]=[O:2]
broken C1-H4, O2-C3; formed C3-H4
barrier 66.2 ± 0.6 kcal/mol

COCN(C)[CH2:1][CH2:2][F:3]>>COCN(C)[CH:1]=[CH2:2].[FH:3]
broken C1-H4, C2-F3; formed F3-H4
barrier 67.6 ± 0.6 kcal/mol

CO[CH2:1][N:2](CCF)[CH3:3]>>CO[CH3:1].FCC[N:2]=[CH2:3]
broken C1-N2, C3-H4; formed C1-H4
barrier 84.1 ± 2.1 kcal/mol

CN(CCF)[CH2:3][O:2][CH3:1]>>CN(CCF)[CH:3]=[O:2].[CH4:1]
broken C1-O2, C3-H4; formed C1-H4
barrier 90.1 ± 2.1 kcal/mol

C[O:1][CH2:2][N:3](C)[CH2:4]CF>>C[N:3]=[CH2:2].C[O:1][CH2:4]CF
broken O1-C2, N3-C4; formed O1-C4
barrier 95.2 ± 0.6 kcal/mol

FCCN(C[O:2][CH3:1])[CH3:3]>>FCCN(C[OH:2])[CH2:3][CH3:1]
broken C1-O2, C3-H4; formed C1-C3, O2-H4
barrier 116.0 ± 2.1 kcal/mol

NO[CH:1](C(C=O)=[O:4])[O:2][NH2:3]>>NO/[CH:1]=C(\C=O)[OH:4].[O:2]=[NH:3]
broken C1-O2, N3-H5; formed O4-H5
barrier 45.6 ± 0.6 kcal/mol

NO[CH:3](C(=O)C=O)[O:2][NH2:1]>>NO[C:3](C(=O)C=O)=[O:2].[NH3:1]
broken N1-O2, C3-H4; formed N1-H4
barrier 50.3 ± 0.7 kcal/mol

NO[CH:1](O[NH2:2])C(C=O)=[O:3]>>NO[C:1](O[NH2:2])=C(C=O)[OH:3]
broken C1-H4, N2-H5; formed N2-H4, O3-H5
barrier 54.4 ± 0.6 kcal/mol

CO[CH2:1][O:2][CH2:3]Cc1ccccc1>>CO[CH3:1].c1ccc(C[CH:3]=[O:2])cc1
broken C1-O2, C3-H4; formed C1-H4
barrier 79.6 ± 0.5 kcal/mol

CO[CH2:3][O:2][CH2:1]Cc1ccccc1>>CO[CH:3]=[O:2].c1ccc(C[CH3:1])cc1
broken C1-O2, C3-H4; formed C1-H4
barrier 88.1 ± 0.5 kcal/mol

c1ccc(CCO[CH2:1][O:2][CH3:3])cc1>>[CH4:3].c1ccc(CCO[CH:1]=[O:2])cc1
broken C1-H4, O2-C3; formed C3-H4
barrier 89.8 ± 2.1 kcal/mol

COC[O:1][CH3:2].O[OH:3]>>COC[OH:1].O[O:3][CH3:2]
broken O1-C2, O3-H4; formed O1-H4, C2-O3
barrier 71.7 ± 0.3 kcal/mol

C#C[CH2:1]OCOC[c:2]1ccc(C(F)(F)F)c[cH:3]1>>C#C[C@@H:1]1OCOC[C@H:2]2C=CC(C(F)(F)F)=C[C@H:3]12
broken C1-H4; formed C1-C3, C2-H4
barrier 103.5 ± 1.3 kcal/mol

COCOCC[C:1]#[N:2].CO[OH:3]>>COCOCC[C:1](=[NH:2])[O:3]OC
broken O3-H4; formed C1-O3, N2-H4
barrier 50.9 ± 0.8 kcal/mol